Addition: 25 computed examples (electronic energies, gas phase; relative to separate molecules; closed-shell steps only; machine-learned potential)

barrier, reaction energy in kcal/mol
- C/N=C(/F)N=N.C[Si@H]1O[C@H]1F → C/N=C(/F)N(N)[Si@]1(C)O[C@H]1F: 31.4 ± 2.1, -49.0 ± 0.8
- NC1N=CN1S.O=C1CC=CP1 → NC1=N[C@H]([C@H]2CPC(=O)C2)N1S: 39.3 ± 0.8, -36.7 ± 0.8
- CCC=C=S.P[C@H]1C[C@@H]1Cl → CC/C=C/SP[C@H]1C[C@@H]1Cl: 38.6 ± 0.7, -36.9 ± 0.7
- BC(C)C(=C)C.N[C@]12C[C@H]1N2 → B[C@H](C)C(C)(C)N[C@]12C[C@H]1N2: 61.4 ± 0.8, -19.3 ± 0.8
- OC(CCl)N=S.[C-]#[N+]NC=O → [O-]/C=N\N=C=[S+]NC(O)CCl: 11.4 ± 2.1, -35.4 ± 2.1
- [CH2-][S+](C)C.[N-]=[N+]=CCl → C=S(C)(C)=N/N=C/Cl: 23.5 ± 0.6, 4.8 ± 0.6
- C[C@]1(O)N[C@H]1N.FC1=C2CP12 → C[C@]1(O)N[C@H]1[NH2+][C@@]1(F)[C-]2CP21: 16.3 ± 0.8, 0.0 ± 0.8
- C/C=C1\NCS1.F/C=C\C(=S)S → C/C=C1\N[C@H]([C@@H](F)C=C(S)S)S1: 50.4 ± 0.9, -20.7 ± 0.8
- CPOOCO.FC1=C2SC2C1 → CPOOCOC1(F)CC2[SH+][C-]21: 24.1 ± 0.8, -8.9 ± 0.9
- CSC(C)NN.S=C/C(Br)=C/Cl → C[C@H](NN)SC[C@@H](Cl)/C(Br)=C\S: 48.3 ± 2.2, -20.8 ± 0.8
- CC1=C(S)PC1.O=C1NN=C1Cl → C=C1CP[C@]1(S)[C@]1(O)NN=C1Cl: 37.2 ± 0.9, -10.5 ± 0.8
- NC(F)=C=CO.O=CN1CO1 → N=C(F)/C(=C/O)C(O)N1CO1: -4.3 ± 0.8, -48.4 ± 0.8
- CC1=C(C)S1.OC1=CN1 → C=C1S[C@]1(C)[C@]1(O)CN1: 15.9 ± 0.7, -86.1 ± 0.6
- CC(=O)C(F)Cl.F/C(Cl)=N\CBr → C[C@](O)([C@H](F)Cl)[C@](F)(Cl)/N=C/Br: 44.3 ± 0.8, -13.6 ± 0.8
- NC(F)=C=CO.O=CN1CO1 → N[C@](F)(C#CO)[C@H](O)N1CO1: 38.7 ± 0.8, -7.3 ± 0.8
- C=C(C#N)CN.O=C(O)C1=CN1 → C[C@](C#N)(CN)[C@]1(C(=O)O)C=N1: 10.0 ± 0.9, -62.3 ± 0.8
- C=CC(F)F.CPC(C)O → CP[C@H](C)O[C@@H](C)C(F)F: 53.2 ± 0.7, -18.6 ± 0.7
- C#CPNOC.CC(C)(F)CS → CON[PH]#CCSCC(C)(C)F: 49.6 ± 2.2, 18.0 ± 0.8
- CC(C=O)CS.NC(N)=CCF → C[C@H](CS)[C@@H](O)[C@@H](CF)C(=N)N: 18.1 ± 0.8, -22.5 ± 0.8
- C=C(C#N)CN.O=C(O)C1=CN1 → CC(C#N)(CN)OC(=O)C1=CN1: 35.8 ± 0.8, -12.1 ± 0.8
- CCCC=O.O=C1SCC1=S → CCCC(O)SC1=CSC1=O: 30.4 ± 0.8, -8.1 ± 0.8
- C/C(F)=C(/O)P.[O-]C1=C=[NH+]CO1 → C/C(F)=C(/O)PC1NCOC1=O: 8.8 ± 0.8, -57.8 ± 0.8
- CC1(C)N2NN21.CO/C=C(/C)Cl → CO[C@H]([C@H](C)Cl)N1N2N1C2(C)C: 65.8 ± 0.8, -24.5 ± 0.8
- CC1=C(Cl)SC1.FC1C=N1 → CC1=CS[C@]1(Cl)[C@H]1N[C@@H]1F: 28.2 ± 0.7, -30.8 ± 0.7
- C=C(C)C(=O)Cl.ONC/N=C/F → C[C@H](C[C@@H](F)/N=C/NO)C(=O)Cl: 32.1 ± 0.9, -29.6 ± 0.8